Computed reactions and their energies (gas phase, no zero-point energy; products apart; ±3 kJ/mol)

From C/C=C1\SN(C)[C@H](F)N[C@H]1C

| product | reaction energy (kJ/mol) | kind |
|---|---|---|
| C/C=C1\SN(C)C=NC1C.F | +37 | loss of hydrogen fluoride |
| C=N[C@H](F)N[C@@H](C)C(=S)CC | +14 |  |
| CCC(=S)C(C)N/C(F)=N/C | -47 |  |
| C/C=C(\SNC)C(C)/N=C/F | +53 |  |
| CC[C@@]12SN(C)[C@H](F)N1[C@H]2C | +53 |  |